[1,5] hydrogen shift, calculated reaction energy (gas phase, electronic energies; closed-shell steps only)

(reaction energy; kcal/mol)
C#CCc1ccccc1 → C#CC=C1C=CCC=C1: +22 ± 1
C=C(C)C#CCBr → CC(C)=C=C=CBr: +7 ± 1
C=C1CCO/C1=C\C → C=CC1=C(C)CCO1: -2 ± 1
O=C(Cl)C1=CCC=N1 → O=C(Cl)C1=NCC=C1: -1 ± 1
CC(=O)/C(Cl)=C(/C)CN → CC(=C/N)/C(Cl)=C(/C)O: +1 ± 1
CC(=N)C#CC=C=N → CC(=N)C=C=CC#N: -24 ± 1
CC/N=C(\C#CO)C(P)=C=S → CCNC(=C=C=O)C(P)=C=S: -26 ± 1
O=C1C(F)=NCC1F → OC1=C(F)N=CC1F: +16 ± 1
O=C(Br)CCC1=CN=CC1 → O=C(Br)C/C=C1/C=NCC1: +1 ± 1
CN/C(C)=C1/CC=C1NN → C/N=C(\C)C1=C(NN)CC1: -9 ± 1
CC/N=C(\C#CO)C(P)=C=S → CC[N-]C(=C=CO)C(=P)C#[S+]: +26 ± 2
CNC1OSN=C(C)C=C1C → CNc1os[nH]c(C)cc1C: +2 ± 1
CC1=C(C#CF)NC1 → C=C1CNC1=C=CF: -15 ± 1
CN/C(Br)=C(/C)C(N)=O → C/N=C(Br)/C(C)=C(/N)O: +6 ± 1